Loss of methanol, calculated barrier (gas phase, electronic energies; closed-shell steps only; from a machine-learned potential, ±0.02 eV)

(barrier; eV)
- COCC(O)F → C=C(O)F.CO: 3.62
- COC=C=C(N)O → C#CC(N)=O.CO: 1.09
- C=C[C@@H](COC)[C@@H](F)CP → C=CC(=C)C(F)CP.CO: 3.09
- COC(N)(S)/C(C)=C(\N)Cl → C/C(C(N)=S)=C(/N)Cl.CO: 1.36
- COC=C=C(N)O → C#CC(=N)O.CO: 1.58
- CCC(C)(C)C(C=O)OC → CCC(C)(C)C=C=O.CO: 3.49